Calculated reactions, lowest barriers found (gas phase, no zero-point energy; reactants and products apart)

CC#CPO.ON1C=C1
- CC(=C=[PH](O)O)C1C=N1: Ea = 23 ± 1 kcal/mol, ΔE = -84 ± 1 kcal/mol
- C/C(=C\PO)ON1C=C1: Ea = 46 ± 1 kcal/mol, ΔE = -30 ± 1 kcal/mol

Cc1cnco1.NC1=CPCC1
- C[C@]12C=N[C@H](O1)[C@H]1PCC[C@]12N: Ea = 27 ± 1 kcal/mol, ΔE = -7 ± 1 kcal/mol
- C[C@H]1OC=N[C@@H]1[C@]1(N)C=PCC1: Ea = 36 ± 2 kcal/mol, ΔE = -8 ± 1 kcal/mol
- CC1=CN[C@H]([C@@]2(N)C=PCC2)O1: Ea = 36 ± 1 kcal/mol, ΔE = 6 ± 1 kcal/mol
- C[C@]1([C@]2(N)C=PCC2)CN=CO1: Ea = 36 ± 1 kcal/mol, ΔE = -7 ± 1 kcal/mol
- C[C@]1([C@@]2(N)C=PCC2)CN=CO1: Ea = 37 ± 1 kcal/mol, ΔE = -6 ± 1 kcal/mol
- C[C@]1([C@H]2PCCC2=N)CN=CO1: Ea = 38 ± 1 kcal/mol, ΔE = -9 ± 1 kcal/mol
- C=C1OC=N[C@H]1[C@]1(N)CCPC1: Ea = 40 ± 1 kcal/mol, ΔE = -4 ± 1 kcal/mol
- C[C@H]1OC=N[C@@H]1[C@H]1PCCC1=N: Ea = 47 ± 1 kcal/mol, ΔE = -10 ± 1 kcal/mol
- CC1=CN(C2PCCC2=N)CO1: Ea = 52 ± 1 kcal/mol, ΔE = 14 ± 1 kcal/mol

C=C1COC1(N)S
- C=C(CO)C(N)=S: Ea = 26 ± 1 kcal/mol, ΔE = -26 ± 1 kcal/mol
- C=C1COC1([NH3+])[S-]: Ea = 34 ± 1 kcal/mol, ΔE = 22 ± 1 kcal/mol
- C=C1COC1=N.S: Ea = 36 ± 1 kcal/mol, ΔE = 8 ± 1 kcal/mol
- C=C(CO)C(=N)S: Ea = 37 ± 1 kcal/mol, ΔE = -15 ± 1 kcal/mol
- C[C@]12CO[C@@]1(N)S2: Ea = 61 ± 1 kcal/mol, ΔE = 0 ± 1 kcal/mol

C=C(ON)/C(S)=C(C)\N=C\C
- CC1=NC(C)CC(ON)=C1S: Ea = 31 ± 1 kcal/mol, ΔE = -23 ± 1 kcal/mol
- CC=[N+]=C(C)/C([S-])=C(/C)ON: Ea = 33 ± 1 kcal/mol, ΔE = 22 ± 2 kcal/mol
- C=C=C(S)/C(C)=N\C(C)ON: Ea = 49 ± 1 kcal/mol, ΔE = 14 ± 1 kcal/mol

C/C=C(\F)C#N.C[C@H]1[SiH2][C@H]1C
- C/C=C(\F)[C]N1[SiH2][C@H](C)[C@@H]1C: Ea = 32 ± 2 kcal/mol, ΔE = -4 ± 1 kcal/mol

C=C(O)[C@H](C)[C@@H](N)O
- C=C(O)C(C)C=O.N: Ea = 38 ± 1 kcal/mol, ΔE = 14 ± 1 kcal/mol
- C/C=C(/C)O.NC=O: Ea = 41 ± 1 kcal/mol, ΔE = 2 ± 1 kcal/mol
- C=C(O)C(C)C=N.O: Ea = 59 ± 1 kcal/mol, ΔE = 17 ± 1 kcal/mol
- CC(=O)[C@H](C)[C@@H](N)O: Ea = 60 ± 1 kcal/mol, ΔE = -11 ± 1 kcal/mol
- C=C(O)/C(C)=C/N.O: Ea = 62 ± 1 kcal/mol, ΔE = 13 ± 1 kcal/mol
- C[C@@H]1[C@H](O)N[C@]1(C)O: Ea = 68 ± 1 kcal/mol, ΔE = 3 ± 1 kcal/mol